Easiest reactions found, calculated (gas phase, electronic energies; products apart; machine-learned potential)

Start: C=C(O)O[SiH2]C
1. C[SiH2]CC(=O)O; ΔE = -4.4 ± 0.4 kcal/mol, barrier 31.7 ± 0.5 kcal/mol  ([1,3] shift of a group)
2. C=C=O.C[SiH2]O; ΔE = 11.5 ± 0.4 kcal/mol, barrier 33.9 ± 0.4 kcal/mol  (loss of ketene)
3. C[SiH2]OC(C)=O; ΔE = -25.7 ± 0.4 kcal/mol, barrier 48.6 ± 0.4 kcal/mol  ([1,3] hydrogen shift)
4. C=[SiH2].CC(=O)O; ΔE = 49.1 ± 0.4 kcal/mol, barrier 54.6 ± 0.4 kcal/mol  (loss of acetic acid)

* * *

Start: C[C@H]1C[Si@H](N=S)[C@@H](C)O1
1. CC1=[O+][C@H](C)[Si@@H](N[S-])C1; ΔE = 13.3 ± 2.1 kcal/mol, barrier 38.2 ± 2.1 kcal/mol  ([1,4] hydrogen shift)
2. C=COC(C)C/[SiH]=N/S; ΔE = 15.9 ± 2.1 kcal/mol, barrier 38.7 ± 2.1 kcal/mol
3. C[C@H]1C[Si@@]2(NS2)[C@@H](C)O1; ΔE = -29.8 ± 2.1 kcal/mol, barrier 43.1 ± 2.1 kcal/mol
4. C[C@H]1C/[Si](=N\S)[C@@H](C)O1; ΔE = -2.5 ± 2.1 kcal/mol, barrier 43.1 ± 2.2 kcal/mol  ([1,3] hydrogen shift)
5. C=CC[Si@H](N=S)[C@@H](C)O; ΔE = 11.7 ± 2.1 kcal/mol, barrier 64.9 ± 2.1 kcal/mol
6. C=C[Si@H](C[C@H](C)O)N=S; ΔE = 7.2 ± 2.1 kcal/mol, barrier 65.6 ± 2.1 kcal/mol

* * *

Start: CN1OC2OC=C21
1. CN1OC=C1C=O; ΔE = -58.6 ± 0.5 kcal/mol, barrier 5.0 ± 0.5 kcal/mol  (ring opening)